[R]C1CO1 with methanol: calculated barriers against R (electronic energies, gas phase; relative to separate molecules; lowest routes found)

R = chloro: CO.ClC1CO1 → COCC(O)Cl

| R | barrier (kJ/mol) | reaction energy (kJ/mol) |
|---|---|---|
| chloro | 165 ± 2 | -139 ± 2 |
| trifluoromethyl | 186 ± 3 | -130 ± 3 |
| carboxymethyl | 196 ± 2 | -132 ± 2 |
| 4-chlorophenyl | 197 ± 4 | -119 ± 4 |
| dihydroxyboryl | 201 ± 2 | -124 ± 2 |